Calculated relative energies of isomers, kcal/mol (gas phase, electronic energies; best shapes found)

CC1(O)COC(=N)C1  0.0
CC(=N)OCC(C)=O  3.4 ± 0.6
C=C(N)OCC(C)=O  16.6 ± 0.6
CC(C)(O)COC#N  20.1 ± 0.6
C=C(O)COC(=C)N  27.0 ± 0.6
CC(O)(C=C=N)CO  28.5 ± 0.6

CC1=C(C)SC(C)(C)O1  0.0
CC1=C(C)SCC(C)O1  3.0 ± 0.7
C=C(C)O/C(C)=C(/C)S  21.6 ± 0.7

[O-]C(=C=S)/[NH+]=C/C(S)Cl  0.0
[O-]C(=C=S)/[NH+]=C\C(S)Cl  1.6 ± 2.1
S=C=C1N[C@@H]([C@H](S)Cl)O1  2.5 ± 2.1

NCC/C(O)=N/C(=O)Cl  0.0
NC/C=C(/O)NC(=O)Cl  4.5 ± 0.6
NCCC(=O)/N=C(\O)Cl  4.9 ± 0.6

C=C(CS)CS[SiH3]  0.0
[SiH3]SCC1CSC1  0.9 ± 0.5
CSC/C([SiH3])=C/S  15.8 ± 0.5
[SiH3]C1(CS)CSC1  17.4 ± 0.5

CCS/C(C)=C\C=S  0.0
C=C(/C=C/S)SCC  5.4 ± 0.6
C=C(CC=S)SCC  7.8 ± 0.6

CC(C)C(=C=CF)C=N  0.0
CC(C)C1=C=C(F)NC1  13.4 ± 0.6
CC(C)C12CN1/C2=C/F  27.4 ± 0.6
CC(C)C1(C#CF)CN1  31.4 ± 0.6

CCC1=CC(N)(O)CO1  0.0
CC/C=C1/OCC1(N)O  21.9 ± 0.6
CCC#CC(N)(O)CO  25.5 ± 0.6
CC/C=C1/OC1(N)CO  29.1 ± 0.6
CC=C=[C-]C([NH3+])(O)CO  73.2 ± 0.6

O=C(CC1CC1)O[O-]  0.0
[CH2-]C1COOC(=O)C1  26.8 ± 0.3
[CH2-]CC1CC(=O)OO1  27.4 ± 0.3
O=C1C[CH-]CCOO1  28.4 ± 0.3
[O-][OH+]/C([O-])=C/C1CC1  42.4 ± 0.3

Nc1ccc(COC(=O)[O-])cc1  0.0
NC1=CC=C(CC(=O)[O-])[C@@H]2O[C@H]12  44.5 ± 0.8
Nc1ccc(/C=C(/[O-])OO)cc1  74.0 ± 0.8
Nc1ccc(CC(=O)O[O-])cc1  75.9 ± 0.8
Nc1ccc(CC2([O-])OO2)cc1  84.8 ± 0.8
C=C([O-])OOc1ccc(N)cc1  95.6 ± 0.8
Nc1ccc(/C=C(\[O-])[OH+][O-])cc1  116.6 ± 0.8